Calculated reactions, lowest barriers found (electronic energies, gas phase; products apart, ions in contact; ±3 kJ/mol)

O=C1N[C@@H](O)CC[C@H]1F

| product | barrier (kJ/mol) | reaction energy (kJ/mol) |
|---|---|---|
| OC1=N[C@@H](O)CC[C@H]1F | 188 | +40 |
| N=C(O)C(F)CCC=O | 189 | +77 |
| NC(=O)C(F)CCC=O | 233 | +16 |
| O.O=C1N=CCCC1F | 253 | +99 |
| F.O=C1C=CCC(O)N1 | 283 | +30 |

C#CCC(CBr)C(=O)[O-]

| product | barrier (kJ/mol) | reaction energy (kJ/mol) |
|---|---|---|
| C#CCC=C.O=C=O.[Br-] | 68 | -49 |
| O=C1OC=[C-]CC1CBr | 114 | +110 |
| [CH-]=C=CC(CBr)C(=O)O | 119 | +118 |
| C#CCC(=C)C(=O)O.[Br-] | 221 | -68 |
| C=C=COC(=O)C=C.[Br-] | 223 | +55 |
| O=C1OCC1CBr.[C-]#C | 273 | +241 |